Isomers, calculated energies in kcal/mol (gas phase, no zero-point energy; best shapes found; ±0.7 kcal/mol)

| isomer | energy |
|---|---|
| COC1(OCCON)CN1 | 0.0 |
| CO/C(C)=N\OCCON | 9.6 |
| C=C(NOCCON)OC | 22.6 |
| C=C([N-]OCCON)[OH+]C | 82.8 |